Calculated reactions, lowest barriers found (gas phase, no zero-point energy; reactants and products apart; closed-shell steps only; machine-learned potential, ±3 kJ/mol)

product, barrier, reaction energy (kJ/mol)

From C=C(C)[C@@H](C=N)C[C@@H](C)O
C=C(C)/C(=C\N)CC(C)O	295	-4
C=C(C)C(C=N)/C=C/C.O	302	64
C[C@@H]1C[C@H](C=N)[C@H](C)CO1	307	-45
C=C(C)[C@@H]1C[C@@H](C)O1.[CH]N	480	301


From C[C@@H]1C(=O)N(CO)[C@]1(C)N
CC(=N)C(C)/C(O)=N/CO	128	24
C=O.C[C@@H]1C(O)=N[C@]1(C)N	144	150
C/C=C(/[O-])N(CO)C(C)=[NH2+]	181	106
C/C=C(\[O-])N(CO)C(C)=[NH2+]	212	85
C=O.C[C@@H]1C(=O)N[C@]1(C)N	260	89
CC1=C(O)N(CO)C1(C)N	366	136
CCC(=O)N(CO)C(C)=N	386	-15


From CCC#CPO.NC(O)CCl
CC/C(=C\PO)OC(N)CCl	214	-107
CC/C=C(/OC(N)CCl)PO	245	-87
CC/C(=C\OC(N)CCl)PO	334	-102